Isomers, calculated energies in kcal/mol (gas phase, no zero-point energy; best shapes found; ±0.8 kcal/mol)

isomer,energy
CN(C)CNC(=O)C(N)CF,0.0
C[NH+](C)C/N=C(\[O-])C(N)CF,26.0
CN(C)C[NH2+][C@]1([O-])N[C@@H]1CF,57.3

---

isomer,energy
CN(C#CC#N)CO,0.0
C[N+](/[C-]=C/C#N)=C\O,22.9
N=C=C=C1CN1CO,38.5

---

isomer,energy
C[C@H]1CC(ON)=NC[C@@H]1N,0.0
C/N=C(\CC(C)C=N)ON,18.1
CCC/C(=N\CC=N)ON,18.7
C=NC(C/C(C)=C/N)ON,30.2
CC(C)C(N)C/N=C1/NO1,34.6

---

isomer,energy
NCC(=O)NC1CCCC1,0.0
NCC(=O)NCC1CCC1,19.8
N/C=C(/[O-])[NH2+]CC1CCC1,59.4

---

isomer,energy
N/C([O-])=C/c1ccc(F)cc1,0.0
N=C([O-])Cc1ccc(F)cc1,0.2
NC(=O)Cc1[c-]cc(F)cc1,21.5
O=C1CC2=C[CH-]C(F)=CC2N1,25.7
O=C1C[C-]2C=CC(F)(C=C2)N1,58.3
O=C1CC2=CC(N1)C(F)=C[CH-]2,65.7

---

isomer,energy
CNN1CCC(O)C1,0.0
CNN(C)CCC=O,6.7
CCN(CC=O)NC,7.1

---

isomer,energy
C=C(C)CCN=[N+]=[N-],0.0
C=C(C)C/C=N\N=N,12.2
CC12CCN=NN1C2,18.4

---

isomer,energy
C=C=CC[C@]1(Cl)CO[C@@H](C)O1,0.0
C=C=CCC(=O)COC(C)Cl,4.5
C=C=C/C=C(\Cl)COC(C)O,9.6
C=C=CC/C(Cl)=C/OC(C)O,12.5
C=C=CCC(O)(Cl)COC=C,16.4
C=C=CCC(Cl)(CO)OC=C,18.4

---

isomer,energy
CC(N)C(=O)NCCC(=O)O,0.0
CC(N)/C(O)=N\CCC(=O)O,16.7
CC(N)C(=O)OC(=O)CCN,17.6
C[C@H](N)[C@@]1(O)NCC=C(O)O1,32.9

---

isomer,energy
NC(C=O)C(=O)NCC(=O)O,0.0
O=C(O)CNC(=O)[C@H]1N[C@@H]1O,17.7
N/C(=C/[O-])C(=O)[NH2+]CC(=O)O,24.2
NC(C=O)C1=NCC(O)(O)O1,25.1
NC(C=O)C(=O)NC=C(O)O,25.1